Computed reactions, easiest found (gas phase, no zero-point energy; reactants and products apart; closed-shell steps only)

product, reaction energy, barrier (kcal/mol)

Reactions of C[C@H]1[C@H]2CC[C@@H]1C2
C[C@H]1C=CC[C@@H]1C	-12 ± 1	67 ± 2

Reactions of Cc1nn(C)[nH]s[nH]1.N#C[C@H]1O[C@H]1O
Cc1ns[nH]n(C)n1C(=N)[C@H]1O[C@H]1O	-8 ± 1	40 ± 1

Reactions of CCC(=O)SP(C)CC
CCC(=S)OP(C)CC	+7 ± 1	31 ± 1
C=PCC.CCC(O)=S	+44 ± 1	47 ± 1
C/C=P/C.CCC(O)=S	+41 ± 1	48 ± 1
C/C=P/C.CCC(=O)S	+38 ± 1	69 ± 1
C/C=C(/O)SP(C)CC	+17 ± 1	70 ± 1

Reactions of NC(=O)CNC(=O)C(N)Cl
Cl.N=CC(=O)NCC(N)=O	+15 ± 1	39 ± 1
N=C(O)CNC(=O)C(N)Cl	+13 ± 1	50 ± 1
N=C1CN[C@](O)([C@H](N)Cl)O1	+24 ± 1	54 ± 1
N.NC(Cl)C(=O)NC=C=O	+48 ± 1	79 ± 1
CNC(=O)C(N)Cl.N=C=O	+18 ± 1	92 ± 1

Reactions of B/C(=C/OCC)C(C)(Cl)OC
B/C(=C/OCC)C(=C)OC.Cl	+16 ± 1	24 ± 1
B[C@H](C=O)[C@@](C)(Cl)OC.C=C	+20 ± 1	54 ± 1
B/C(C=O)=C(\C)OC.CCCl	+8 ± 1	63 ± 1
[BH2-]=C(C/[O+]=C/C)C(C)(Cl)OC	+66 ± 2	79 ± 2

Reactions of C#CCCNC(=O)C(N)Cc1ccccc1
C=C=C.C=NC(=O)C(N)Cc1ccccc1	+37 ± 1	59 ± 1
C#CCCNC(=O)[C@H]1C[C@H]2C=CC=C[C@@H]2N1	+29 ± 1	116 ± 1

Reactions of FC1CCSS1
C1=CSSC1.F	+13 ± 1	56 ± 1
CC1C(F)S1=S	+30 ± 1	73 ± 1
FSCCC=S	+32 ± 1	83 ± 2

Reactions of CC(O)OC(=O)[SiH3]
CC=O.O=C(O)[SiH3]	+14 ± 1	22 ± 1
CC(O)O[SiH3].[C-]#[O+]	-12 ± 1	35 ± 1
C=CO.O=C(O)[SiH3]	+23 ± 1	50 ± 1